Lowest calculated barriers found (electronic energies, gas phase; products apart; machine-learned potential, ±0.6 kcal/mol)

CN[C@@H](N)[C@H](C)F

| product | barrier (kcal/mol) | reaction energy (kcal/mol) |
|---|---|---|
| CC(F)C=N.CN | 54 | +17 |
| C/N=C\C(C)F.N | 62 | +15 |

CS/C(O)=C(/C)SCCl

| product | barrier (kcal/mol) | reaction energy (kcal/mol) |
|---|---|---|
| CC(=C=O)SCCl.CS | 43 | +16 |
| CSC(=O)C(C)SCCl | 49 | -19 |
| C.CSC([O-])=C=[S+]CCl | 78 | +49 |
| C=C=C(O)SC.SCCl | 88 | +42 |

CC(O)(F)C(=O)C#CN

| product | barrier (kcal/mol) | reaction energy (kcal/mol) |
|---|---|---|
| CC(=O)F.NC=C=C=O | 40 | -4 |
| CC(=O)C(=O)C#CN.F | 47 | +12 |
| CC(O)(F)C(O)=C=C=N | 47 | +9 |
| CC1(F)O/C(=C/N)C1=O | 74 | -4 |
| CC(O)(F)C(=O)C=C=N | 75 | -15 |
| C.NC#CC(=O)C(=O)F | 93 | +12 |